Calculated relative energies of isomers, kcal/mol (electronic energies, gas phase; best shapes found; from a machine-learned potential)

N=C1C[C@H](C(=O)N=O)O[C@H]1O < O=C[C@]1([C@@H](O)C(=O)N=O)CN1 < O=NC(=O)[C@@H]1O[C@@H](O)[C@@]12CN2
0, 17 ± 2, 34 ± 2

---

C=C=C(OCC)/C(C)=C\C#N < C=C1N=C=CC(C)=C1OCC < CCOc1c(C)c#cnc1C
0, 25 ± 2, 26 ± 2

---

CC/C(=C/O)C(=O)CO < CC/C(C=O)=C(/O)CO < CCC(C=O)C(=O)CO < CC[C@@H](C=O)[C@@]1(O)CO1
0, 4 ± 1, 5 ± 1, 23 ± 1

---

C=C1NCOC(C)=C1C < C=NC(=C)C(C)C(C)=O < C=C1NCOC(=C)C1C < C=NC(=C)/C(C)=C(/C)O < C/N=C1/CC1(C)C(C)=O < C=C=NCO/C(C)=C/C < C[C@@H]1C2=NCO[C@@]1(C)C2
0, 7 ± 1, 8 ± 1, 11 ± 1, 22 ± 1, 33 ± 1, 57 ± 1

---

C/C=C(\CCC)OC < CCC/C(C)=C\OC < COCC1(C)CCC1
0, 3 ± 1, 9 ± 1

---

N=CC1CCC(=O)C1 < N[C@@H]1[C@H]2CC(=O)[C@@H]1C2 < C=CC(=O)C/C=C/N < N[C@@H]1[C@H]2C=C(O)[C@@H]1C2 < [NH3+][CH-]C1C=CCC1=O < [NH3+][CH-]C1C=CC(=O)C1
0, 16 ± 1, 19 ± 1, 41 ± 1, 62 ± 1, 63 ± 1

---

CC(=O)C1=NC(O)CN1C < CN1C=COC(C)(O)C1=N < CC(=O)C(=N)N(C)CC=O < CC(=O)/C(N)=[N+](C)/C=C\[O-]
0, 5 ± 1, 11 ± 1, 20 ± 1

---

CO/C=N/C=C/CN < [C-]#[N+]C(CCN)OC < CO[C@@H]1N=C[C@H]1CN < CO[C@@H]1N[C@H]2NC[C@H]21
0, 9 ± 1, 17 ± 1, 26 ± 1

---

C=C(CO)C(=C)ON < C=C1COC1(C)ON ≈ NOC1=C(CO)CC1
0, 6 ± 1, 6 ± 1

---

C=CC1=CC(=C)OC1 < C=C/C=C(/C=C)C=O < C=C=CC(C=C)C=O < C#C/C=C(\C=C)CO < C=C=C=C(C=C)CO < C=C=CC1(C=C)CO1
0, 7 ± 1, 27 ± 1, 31 ± 1, 39 ± 1, 46 ± 1